Calculated reaction energies (electronic energies, gas phase; reactants and products apart; from a machine-learned potential, ±2 kJ/mol)

# N#CCC(CF)C1=NS1.OC1CS1
- N#CC[C@H](CF)[C@]1(O[C@H]2CS2)NS1: reaction energy -88 kJ/mol  (addition)

# FC1CC(Cl)=C1Cl
- C=C(Cl)/C(Cl)=C/F: reaction energy -12 kJ/mol  (ring opening)
- FC1(Cl)CC=C1Cl: reaction energy 2 kJ/mol  ([1,3] shift of a group)
- F[C@]1(Cl)[C@H]2C[C@@]21Cl: reaction energy 96 kJ/mol
- ClC1=C(Cl)C=C1.F: reaction energy 211 kJ/mol  (loss of hydrogen fluoride)
- FC1CC1=C(Cl)Cl: reaction energy 84 kJ/mol